Calculated reactions (gas phase, no zero-point energy)

product, barrier (kcal/mol)

CC1=CSCN(C)C1C
C/C=C(\C)C=S.C=NC	39.7 ± 0.7
C/C=C(/C)C=S.C=NC	45.1 ± 0.7
C[C@H]1N(C)C[C@@]1(C)C=S	58.9 ± 0.6
C=C(C)C(C)N(C)C=S	75.4 ± 0.6
CN1CSC[C@]2(C)C[C@H]12	85.7 ± 2.1
C/C(C=S)=C(\C)N(C)C	91.4 ± 0.6